Easiest reactions found, calculated (gas phase, no zero-point energy; relative to separate molecules)

reaction, barrier, reaction energy (kcal/mol)
CB1CNSN2CC(C)N12 >> CB(CN[S-])[N+]1=NCC1C  30.6 ± 2.1  +26.6 ± 2.1
CB1CNSN2CC(C)N12 >> C=NSNCB(C)/N=C/C  36.5 ± 2.1  -12.7 ± 0.7
COCC1CO1.O >> COCC(O)CO  49.5 ± 0.3  -27.9 ± 0.3